Calculated relative energies of isomers, kJ/mol (gas phase, no zero-point energy; best shapes found; machine-learned potential)

CCNC(N)=O < CCNC(=N)O < CC/N=C(\N)O < CCOC(=N)N < CC[NH2+]C(=N)[O-]
0, 63 ± 2, 64 ± 2, 79 ± 2, 124 ± 2

---

NC(=O)NCC(=O)O < O=C1NCC(O)(O)N1 < N/C(O)=N\CC(=O)O < N=C(O)NCC(=O)O < NC1(O)NCC(=O)O1 < NC(=O)NC=C(O)O < NC1=NCC(O)(O)O1 < N=C1NCC(O)(O)O1 < N=C([O-])[NH2+]CC(=O)O < [NH3+]/C([O-])=N/CC(=O)O < NC(=O)N1CC1(O)O
0, 43 ± 2, 60 ± 2, 73 ± 2, 78 ± 2, 87 ± 2, 96 ± 2, 107 ± 2, 133 ± 2, 144 ± 2, 168 ± 2

---

C=CCC/N=C/C < C=NC(C)C(=C)C < C=NC(C)/C=C/C < C=CCC(C)N=C < C=NC(C)C1CC1
0, 4 ± 2, 7 ± 2, 14 ± 2, 36 ± 2

---

CC/C=C/C(C)SOC < C/C=C\C(CC)SOC < CC/C=C/[CH-][S+](C)OC
0, 5 ± 3, 124 ± 3

---

CC(=O)[C@H](C)NB[C@H](C)Br < C/C(O)=C(/C)NBC(C)Br < C[C@H](Br)B1N[C@@H](C)[C@@]1(C)O
0, 38 ± 3, 54 ± 3

---

CS(=O)CS(C)=O < CS(=O)[CH-][S+](C)O < [CH2-][S+](O)CS(C)=O
0, 76 ± 2, 115 ± 2

---

C[Si](C)(C)NC(N)=O < C[Si](C)(C)OC(=N)N < C[Si](C)(C)NC(=N)O < C[Si](C)(C)/N=C(\N)O < C[Si](C)(C)[NH2+]C(=N)[O-]
0, 27 ± 2, 65 ± 2, 67 ± 2, 147 ± 2

---

CCNC(=O)Nc1ccc(N)cc1 < CCN/C(O)=N/c1ccc(N)cc1 < CCNC(=O)/N=C1\C=CC(N)=CC1 < CC[NH2+]/C([O-])=N/c1ccc(N)cc1 < CC/N=C(\[O-])[NH2+]c1ccc(N)cc1
0, 52 ± 4, 113 ± 4, 115 ± 4, 138 ± 4

---

CC1=CO[SiH2]C(N)=N1 < CC1=CO[SiH2]C(=N)N1 < CC1=NC(=N)[SiH2]OC1 < CC1=CO[SiH]=C(N)N1 < CC1=NC(N)=[SiH]OC1 < CC1=N[C@H](N)[Si@@H]2O[C@H]12 < CC1C=[O+][SiH-]C(N)=N1
0, 5 ± 2, 30 ± 2, 110 ± 2, 128 ± 3, 147 ± 2, 175 ± 3

---

O=C/C=C1/COP(Cl)S1 < O=CC#CCOP(S)Cl < OC=C=C=COP(S)Cl
0, 166 ± 3, 223 ± 3